Calculated reaction energies (electronic energies, gas phase; relative to separate molecules; closed-shell steps only; ±0.8 kcal/mol)

reaction, reaction energy (kcal/mol)
CCC#CPS.N[C@]1(F)N[C@H]1P>>CC/C=C(\PS)N1[C@@H](P)[C@@]1(N)F,-28